Reactions found by calculation (gas phase, no zero-point energy; relative to separate molecules; from a machine-learned potential)

C=C[CH:3]=[CH2:4].C[Si](C)(Cl)[CH2:1]C#[N:2] → C=C[CH:3]([N:2]=C=[CH:1][Si](C)(C)Cl)[CH3:4] (addition): broken C1–H5; formed N2–C3, H5–C4; activation energy 41.4 ± 0.8 kcal/mol; energy change 3.1 ± 0.8 kcal/mol

C(C=[CH2:3])=[CH2:2].C[Si](Cl)(CC#N)[CH3:1] → C[Si](Cl)(CC#N)[CH2:1][CH2:3]/C=C\[CH3:2] (addition): broken C1–H4; formed C1–C3, H4–C2; activation energy 55.8 ± 2.2 kcal/mol; energy change -18.9 ± 0.8 kcal/mol

C=C[CH:3]=[CH2:2].C[Si](C)(Cl)[CH2:1]C#N → C=C[CH2:3][CH2:2][CH:1](C#N)[Si](C)(C)Cl (addition): broken C1–H4; formed C1–C2, H4–C3; activation energy 75.9 ± 0.8 kcal/mol; energy change -18.1 ± 0.8 kcal/mol

---

C(C=[CH2:4])=[CH2:3].C[Si](C)(Cl)CC[C:1]#[N:2] → C[Si](C)(Cl)CC[C:1]1=[N:2][CH2:3]C=C[CH2:4]1 ([4+2] cycloaddition): formed C1–C4, N2–C3; activation energy 30.7 ± 0.8 kcal/mol; energy change -22.3 ± 0.8 kcal/mol

C=C[CH:3]=[CH2:4].C[Si](C)(Cl)C[CH2:1]C#[N:2] → C=C[CH:3]([N:2]=C=[CH:1]C[Si](C)(C)Cl)[CH3:4] (addition): broken C1–H5; formed N2–C3, H5–C4; activation energy 43.2 ± 0.8 kcal/mol; energy change 8.0 ± 0.8 kcal/mol

---

CO/[CH:4]=C/C=[CH2:3].C[Si](C)(Cl)C[CH:1]=[O:2] → CO[C@H:4]1C=C[CH2:3][C@H:1](C[Si](C)(C)Cl)[O:2]1 ([4+2] cycloaddition): formed C1–C3, O2–C4; activation energy 26.2 ± 0.9 kcal/mol; energy change -26.1 ± 0.9 kcal/mol